Loss of ethane, calculated (gas phase, no zero-point energy; products apart; closed-shell steps only)

barrier, reaction energy in kJ/mol
CCC(=C/Cl)/N=C(\C)N | C=C(N)N=C=CCl.CC | 382 ± 3 | 200 ± 3
CCC(F)NC | C/N=C\F.CC | 476 ± 2 | 82 ± 2
CCN(C)C(O)(P)CC | CC.CCN(C)C(=O)P | 306 ± 3 | -35 ± 3
CCC(N)(CC)CC | C/C=C(/N)CC.CC | 438 ± 9 | 75 ± 2
CCC(C)(O)CN=C=O | CC.CC(=O)CN=C=O | 364 ± 3 | 46 ± 3
CCC(N)(CC)CC | C/C=C(\N)CC.CC | 428 ± 2 | 69 ± 2